Loss of formaldehyde: 12 computed examples (gas phase, no zero-point energy; products apart; closed-shell steps only)

barrier, reaction energy in kcal/mol
CCC/C(CO)=C(/C)CC>>C=O.CCC/C=C(/C)CC  81.3 ± 2.0  18.5 ± 0.4
CNC(N)(C=O)OC>>C=O.CN/C(N)=C\O  48.0 ± 0.6  21.0 ± 0.6
CO/C(C(C)=O)=C(\N)NN>>C=O.CC(O)=C=C(N)NN  85.8 ± 2.1  46.5 ± 0.7
CC(P)C=O>>C=O.CC=P  66.2 ± 0.4  31.3 ± 0.4
COOC(C)=C=O>>C=O.CC(=O)C=O  2.3 ± 0.3  -61.5 ± 0.3
COC(C)(Br)C(=O)CO>>C=O.COC(C)(Br)C=O  107.2 ± 0.6  25.6 ± 0.6
O=[N+]([O-])CCO[N+](=O)[O-]>>C=O.C=[N+]([O-])O[N+](=O)[O-]  64.0 ± 0.7  42.0 ± 0.6
CN(N)C(=O)CCCO>>C=O.CCC(=O)N(C)N  95.4 ± 0.6  20.8 ± 0.6
COC(F)C(=O)CN>>C=O.NC/C(O)=C/F  68.6 ± 0.6  26.2 ± 0.6
CNC#CCO>>C#CNC.C=O  66.1 ± 0.4  20.2 ± 0.4
CCC(C=N)C(C)(C)OC>>C=O.CCC(C=N)C(C)C  87.0 ± 2.1  11.4 ± 0.7
C/C=C/OC=O>>C=O.CC=C=O  77.2 ± 0.3  31.3 ± 0.2